Computed reactions and their energies (gas phase, electronic energies; products apart; from a machine-learned potential, ±3 kJ/mol)

C=[C:1]=C(CC)N(C)[SH:2] → C=[CH:1]/C(CC)=[N+](/C)[S-:2] ([1,4] hydrogen shift): broken S2–H3; formed C1–H3; ΔE = -74 kJ/mol

C=[C:1]=C(CC)[N:2](C)[SH:3] → C=[C:1](/C(CC)=[N:2]/C)[SH:3] ([1,3] shift of a group): broken N2–S3; formed C1–S3; ΔE = -127 kJ/mol

CCC(N(C)[SH:3])=[C:2]=[CH2:1] → CCC1=[C:2]([CH3:1])[S:3]N1C (rearrangement): broken S3–H4; formed C1–H4, C2–S3; ΔE = -72 kJ/mol

C[C@H:1]1[S:2]C=C[P:3](C)[C@H:4]1O → C/[CH:1]=[CH:4]\O.C/[P:3]=C/C=[S:2] (retro-[4+2] cycloaddition): broken C1–S2, P3–C4; ΔE = 170 kJ/mol

CP1[C@@H](O)[C@@H:2]([CH3:1])[S:3]C=[CH:4]1 → CP(C(O)[CH:2]=[CH2:1])[CH2:4]C=[S:3] (rearrangement): broken C1–H5, C2–S3; formed C4–H5; ΔE = 99 kJ/mol

C[C@H]1SC=C[P:1](C)[C@H:2]1[OH:3] → CC1SC=C[P:1](C)([OH:3])=[CH:2]1 ([1,2] shift of a group): broken C2–O3; formed P1–O3; ΔE = 2 kJ/mol

CP1C=C[S:3][C@H:2]([CH3:1])[C@@H]1O → CP(/C=C\[SH:3])C(O)[CH:2]=[CH2:1] (rearrangement): broken C1–H4, C2–S3; formed S3–H4; ΔE = 98 kJ/mol

C[C@H]1S[CH:1]=[CH:2]P(C)[C@H]1[OH:3] → C[C@H]1S[CH2:1][C@@H:2]2P(C)[C@H]1[O:3]2 (rearrangement): broken O3–H4; formed C1–H4, C2–O3; ΔE = 53 kJ/mol